Calculated barriers (electronic energies, gas phase; closed-shell steps only; ±2 kJ/mol)

# CNSC[C@@](O)(F)[C@H](C)C=O

| product | barrier (kJ/mol) |
|---|---|
| CNSCC(=O)C(C)C=O.F | 195 |
| CC(C=O)C(=O)F.CNSC | 368 |
| CCC=O.CNSCC(=O)F | 370 |

# COC1SCCN1C

| product | barrier (kJ/mol) |
|---|---|
| COCN(C)CC=S | 274 |
| CN(C)CCSC=O | 293 |
| COC1S[CH-]C[NH+]1C | 309 |
| COCCN(C)C=S | 321 |
| C=CNC.COC=S | 325 |
| CO/C=N\CCSC | 345 |

# C#CC1=C/C(=C(/N)CC)O1

| product | barrier (kJ/mol) |
|---|---|
| C#CC(=O)C=C=C(N)CC | 133 |
| C#CC1C=C(C2(N)CC2)O1 | 365 |

# CCSNC(C)N=O

| product | barrier (kJ/mol) |
|---|---|
| CC=N.CCSN=O | 173 |
| CCS1=NC(C)NO1 | 178 |
| C=CNSCC.N=O | 199 |
| CC[SH+]/N=C(\C)[N-]O | 225 |
| CCSN/C(C)=N/O | 258 |